Isomers by computed energy, kJ/mol (electronic energies, gas phase; best shapes found; ±2 kJ/mol)

O=CC1C=NCC1  0
O/C=C1\C=NCC1  20
O[C@H]1[C@H]2CC=N[C@@H]12  68